Calculated reaction energies (gas phase, electronic energies; products apart; ±0.6 kcal/mol)

reaction, reaction energy (kcal/mol)
FC1=C(Br)OCCC1 >> C=C.C=C(F)C(=O)Br  20
FC1=C(Br)OCCC1 >> O=C(Br)C1(F)CCC1  -7
FC1=C(Br)OCCC1 >> C=CCC(F)C(=O)Br  -6
FC1=C(Br)OCCC1 >> F[C@]12CC[C@H]1O[C@H]2Br  20
FC1=C(Br)OCCC1 >> BrC1=C=CCCO1.F  50
FC1=C(Br)OCCC1 >> FCC1=C(Br)OCC1  1
CBC(=O)OCC >> CBOCC.[C-]#[O+]  -22
CBC(=O)OCC >> C=C.CBC(=O)O  18
CBC(=O)OCC >> CCOC1OB1C  -1
CBC(=O)OCC >> C=[BH-]O/C=[O+]\CC  28
CC(C)[C@H]1B[C@]1(Cl)C=O >> CC(C)[C@H]1[BH2-][C@]1(Cl)C#[O+]  -2
CC(C)[C@H]1B[C@]1(Cl)C=O >> B/C(=C(\Cl)C=O)C(C)C  -8
CC(C)[C@H]1B[C@]1(Cl)C=O >> B/C(=C(/Cl)C=O)C(C)C  -8
CC(C)[C@H]1B[C@]1(Cl)C=O >> CC(C)=CB/C(Cl)=C/O  -28
CC1=C(Br)C=NC1 >> CC1C=NC=C1Br  6
CC1=C(Br)C=NC1 >> Cc1c[nH]cc1Br  -12
CC1=C(Br)C=NC1 >> Br[C@]12C=NC[C@H]1C2  15